Isomers, calculated energies in eV (electronic energies, gas phase; best shapes found; from a machine-learned potential, ±0.02 eV)

isomer,energy
C[SiH2]C(C)(NO)C(N)=O,0.00
C[SiH2]C(C)(NO)C(=N)O,0.54
C[SiH2][C@]1(C)NO[C@@]1(N)O,1.08

isomer,energy
CC1=CC(BF)CC1,0.00
CC1(F)C=CBCC1,1.45
BC1=CCCC1(C)F,1.92
BC1=CC(C)(F)CC1,1.98
B[C@@H]1C=CC[C@]1(C)F,2.18
C[C@]1(F)CC[C@H]2B[C@H]21,2.68